Computed reactions, easiest found (gas phase, no zero-point energy; products apart; closed-shell steps only; from a machine-learned potential)

C=C(N)CC(N)(CN)SCF

| product | barrier (kcal/mol) | reaction energy (kcal/mol) | kind |
|---|---|---|---|
| [CH-]=C([NH3+])CC(N)(CN)SCF | 78 ± 1 | 69 ± 1 | [1,3] hydrogen shift |
| C=C(C)N.N=C(CN)SCF | 102 ± 1 | 19 ± 1 |  |
| C=C(N)CC(N)SCF.C=N | 108 ± 1 | 28 ± 1 |  |

* * *

CC1(C)C(F)C2[BH2-][S+]21

| product | barrier (kcal/mol) | reaction energy (kcal/mol) | kind |
|---|---|---|---|
| CC1(C)SBCC1F | 32 ± 1 | -39 ± 1 |  |
| CC1(C)C2C(F)[BH2-][S+]21 | 52 ± 1 | 8 ± 1 |  |

* * *

C=C1C[SiH2]C2C=CN1C2

| product | barrier (kcal/mol) | reaction energy (kcal/mol) | kind |
|---|---|---|---|
| C=C1[C@@H]2[SiH2][C@@H]3CN1C[C@@H]32 | 61 ± 2 | 5 ± 1 |  |
| C=C=C[SiH2]C1CC=NC1 | 66 ± 1 | 11 ± 1 |  |
| C=C1C[SiH2]C2C=CCN12 | 78 ± 1 | -5 ± 1 |  |
| C=C1C[SiH2][C@@]23C[C@@H]2N1C3 | 87 ± 2 | 45 ± 1 |  |
| C=C1C[SiH2]C(=C)C=CN1 | 96 ± 1 | -3 ± 1 |  |

* * *

C#CC1OCNSC1=O

| product | barrier (kcal/mol) | reaction energy (kcal/mol) | kind |
|---|---|---|---|
| C=C=CC(=O)SNC=O | 48 ± 1 | -21 ± 1 |  |
| C=C1C2OCN1SC2=O | 59 ± 1 | -19 ± 1 |  |
| C#CC(O)C(=O)SN=C | 61 ± 1 | 9 ± 1 |  |
| C#C/C=C(/O)SNC=O | 65 ± 1 | -8 ± 1 |  |
| C#C/C=C(\O)SNC=O | 65 ± 1 | -8 ± 1 |  |
| O=C1C=C=COCNS1 | 67 ± 1 | 0 ± 1 | [1,3] shift of a group |
| C#CC(=C=O)OCNS | 75 ± 1 | 33 ± 1 |  |
| C1=COC2SNCOC=12 | 76 ± 1 | 43 ± 1 |  |